Computed reactant, transition state and product (electronic energies, gas phase; ±2 kJ/mol)

CC/C(C)=C\CCl → C=C/C(C)=C\C.Cl (loss of hydrogen chloride)

18
reactant, positions in Å
C 1.38 1.48 -0.34
C 0.56 0.35 -0.96
C -0.64 -0.01 -0.13
C -1.84 0.87 -0.31
C -0.67 -1.03 0.73
C 0.46 -1.96 1.00
Cl 0.21 -3.55 0.19
H 0.77 2.38 -0.19
H 1.77 1.19 0.63
H 2.22 1.76 -0.98
H 0.22 0.66 -1.95
H 1.20 -0.52 -1.12
H -1.58 1.92 -0.16
H -2.64 0.61 0.38
H -2.22 0.79 -1.33
H -1.58 -1.23 1.28
H 0.55 -2.18 2.06
H 1.42 -1.58 0.64

18
transition state, 189 kJ/mol above the reactant
C 1.68 1.03 -0.28
C 0.36 0.49 -0.83
C -0.76 0.24 0.01
C -2.11 0.63 -0.49
C -0.69 -0.62 1.13
C 0.43 -1.34 1.42
Cl 1.15 -2.41 -1.07
H 1.72 2.11 -0.42
H 1.80 0.84 0.78
H 2.52 0.59 -0.81
H 0.08 1.00 -1.75
H 0.60 -0.66 -1.10
H -2.18 1.72 -0.57
H -2.92 0.26 0.14
H -2.25 0.23 -1.50
H -1.62 -0.89 1.60
H 0.37 -2.18 2.10
H 1.41 -1.10 1.05

18
product, +53 kJ/mol relative to the reactant
C 1.60 1.30 0.12
C 0.25 1.06 -0.48
C -0.71 0.23 -0.02
C -2.05 0.15 -0.71
C -0.58 -0.62 1.17
C 0.48 -1.38 1.48
Cl 1.00 -1.87 -2.34
H 1.85 2.35 0.07
H 1.64 0.98 1.16
H 2.38 0.76 -0.43
H 0.01 1.63 -1.37
H 0.52 -0.92 -1.61
H -2.10 0.83 -1.55
H -2.85 0.39 -0.01
H -2.23 -0.86 -1.07
H -1.45 -0.67 1.81
H 0.48 -2.00 2.36
H 1.35 -1.42 0.84

Bond lengths, start to saddle to product (Å; atoms in order): C2–H12 1.09, 1.21, 2.29; C6–Cl7 1.81, 2.80, 3.88; Cl7–H12 3.45, 1.84, 1.29


C/C=N/C=C=C=O → C=CNC=C=C=O ([1,3] hydrogen shift)

12
reactant, positions in Å
C -1.71 -0.42 1.41
C -0.60 -0.76 0.48
N 0.07 0.15 -0.12
C 1.09 -0.31 -0.97
C 1.90 0.50 -1.66
C 2.02 1.80 -1.79
O 2.31 2.89 -2.05
H -1.51 -0.85 2.40
H -1.82 0.65 1.49
H -2.64 -0.86 1.06
H -0.37 -1.82 0.33
H 1.20 -1.39 -1.05

12
transition state, 279 kJ/mol above the reactant
C -1.64 -0.52 1.33
C -0.82 -1.13 0.35
N -0.20 -0.15 -0.29
C 0.93 -0.32 -1.06
C 1.79 0.66 -1.39
C 1.95 1.93 -1.17
O 2.26 3.05 -1.10
H -1.07 -0.04 2.12
H -1.07 0.56 0.46
H -2.56 -0.99 1.67
H -0.71 -2.17 0.08
H 1.07 -1.33 -1.43

12
product, -23 kJ/mol relative to the reactant
C -1.80 -0.83 1.47
C -0.91 -1.02 0.50
N -0.06 -0.04 0.01
C 0.85 -0.24 -0.97
C 1.70 0.67 -1.47
C 2.05 1.91 -1.38
O 2.49 3.00 -1.44
H -1.92 0.13 1.95
H -0.11 0.89 0.41
H -2.42 -1.64 1.80
H -0.79 -1.99 0.02
H 0.85 -1.26 -1.35

Bond lengths, start to saddle to product (Å; atoms in order): C1–H9 1.09, 1.50, 2.63; N3–H9 2.53, 1.35, 1.01